Isomers, calculated energies in kcal/mol (electronic energies, gas phase; best shapes found; ±0.6 kcal/mol)

isomer,energy
CN/C=C/C(C)=S,0
C/N=C\C=C(/C)S,9
C=N/C=C\C(C)S,10
C/N=C\CC(C)=S,10
C=C(S)/C=C\NC,12
CN[C]/C=C(\C)S,36

---

isomer,energy
CC(C)=C(F)CCS,0
CC(C)/C(F)=C/CS,0
C=CC(C)(F)CCS,1
C[C@@H]1C[C@@]1(F)CCS,10

---

isomer,energy
CO/N=C1/COCCC1=S,0
CSC1=C(N=O)COCC1,0
C=C/C(SC)=C(\CO)N=O,13

---

isomer,energy
C=CC(C)=C=C(C)O,0
CC#C/C(C)=C/CO,4
CC=C=C(C)C1CO1,17

---

isomer,energy
C[C@@H](F)/C(=C/S)[C@]1(C)CS1,0
C=C(C)/C(=C\SS)C(C)F,0
C/C(CS)=C(\C=S)C(C)F,1

---

isomer,energy
CC/C(C)=N\CSS,0
C=C(CC)NCSS,3
CC/C(CS)=[NH+]\C[S-],23

---

isomer,energy
C=CCC(C)/C=[NH+]/C,0
C[C@@H]1C[C@@H]1C=[N+](C)C,3
C=CC(C)C=[N+](C)C,4
C=[N+](C)/C=C/CCC,9
C[C@@H]1[C@@H]2C[C@@H]2[N+]1(C)C,20

---

isomer,energy
CCCC(=O)/C(C)=C(\C)F,0
C[C@@H](F)[C@]1(C)C(=O)C[C@@H]1C,3
C/C(F)=C(/C)C(C)CC=O,7
C=C([C@@H](C)F)[C@@H](C)CC=O,9
C[C@@H](F)[C@@]1(C)[C@@H](C)[C@@H]1C=O,12
C=CC/C(O)=C(\C)C(C)F,14

---

isomer,energy
CC(=O)[C@@H](O)[C@@H](N)C=S,0
CC(=O)C(/C=C\S)ON,41
C/C(O)=C(\C=C/S)ON,47

---

isomer,energy
CCCC(=O)C#N,0
[O-][N+]#CC1CCC1,62
CCC=C=C=NO,76
CC1CC1=C=NO,82
CCCC#CN=O,87